Isomers by computed energy, kcal/mol (electronic energies, gas phase; best shapes found; from a machine-learned potential, ±0.6 kcal/mol)

O=C(CBr)OC(=O)COC(F)(F)F < O=C(COC(F)(F)F)O/C(O)=C\Br ≈ O=C(CBr)O/C(O)=C\OC(F)(F)F
0, 16, 16

CO/C(=C\C#N)C(C)(C)F < CN=C=CC(=O)C(C)(C)F < CN1[C@@H]2C(=O)[C@](C)(F)C[C@@H]21
0, 7, 10

C=C(Br)/C=C/Br < BrC1=CC(Br)C1 < C=C1[C@@H](Br)[C@@H]1Br
0, 7, 22

CS/C(N)=C(\O)C#N < CSC(=[NH2+])C=C=N[O-] < CSC(=N)C=C=NO < CSC(N)=C=C=NO < CSC(=N)C#CNO < C[SH+]C([NH-])=C=C=NO
0, 47, 54, 66, 71, 115